Calculated reaction energies (gas phase, no zero-point energy; products apart; closed-shell steps only; from a machine-learned potential, ±0.6 kcal/mol)

Reactions of C1N=C1N1NS1
- [S-]/[NH+]=N\C1=NC1: energy change -20.8 kcal/mol
- [S-]/[NH+]=N/C1=NC1: energy change -19.1 kcal/mol
- N=S=NC1=NC1: energy change -32.4 kcal/mol

Reactions of CO/C=C/C(C)(C)CCBr
- Br.C=CC(C)(C)/C=C/OC: energy change 20.6 kcal/mol
- C=CBr.COCC=C(C)C: energy change 29.2 kcal/mol
- CC(C)(CCBr)C1COC1: energy change 4.4 kcal/mol

Reactions of CC#C[C@@]1(C)NC[C@@H]1C(C)=N
- C=N.CC#C/C(C)=C/C(C)=N: energy change 13.2 kcal/mol
- C=C=C=C(C)C(CN)C(C)=N: energy change 1.2 kcal/mol
- C=C=C=C(C)NCCC(C)=N: energy change -0.4 kcal/mol
- C.CC#CC1=NCC1C(C)=N: energy change 14.8 kcal/mol

Reactions of Cl/C(C#CBr)=C1/NCO1
- C=[NH+]/C([O-])=C(/Cl)C#CBr: energy change -3.7 kcal/mol
- C=N/C(O)=C(/Cl)C#CBr: energy change -16.2 kcal/mol

Reactions of O=CC1CNOC1
- C=NOC/C=C\O: energy change 9.1 kcal/mol
- C=C(C=O)CNO: energy change 5.0 kcal/mol
- O=CCCNC=O: energy change -51.7 kcal/mol
- O[C@@H]1[C@H]2CON1C2: energy change 22.0 kcal/mol

Reactions of N=C=C1OC[C@@H]2C[C@H]12
- C=CC/C=C(\[O-])C#[NH+]: energy change 18.3 kcal/mol
- N=CC1=CCC=CO1: energy change -30.9 kcal/mol
- CC1C=C(C#N)OC1: energy change -38.5 kcal/mol
- NC#C[C@H]1C[C@H]1C=O: energy change 2.3 kcal/mol
- N=C=C1C=CCCO1: energy change -12.7 kcal/mol

Reactions of C=C(C)[Si](N)(O)/C=N/N
- C=C1C[C@@H](NN)[Si@@]1(N)O: energy change 17.4 kcal/mol
- C=CC.N/N=C/[Si](N)=O: energy change 36.3 kcal/mol
- CC1(C)[C@@H](N=N)[Si@@]1(N)O: energy change 24.7 kcal/mol
- CC1(C)[C@@H](N=N)[Si@]1(N)O: energy change 26.4 kcal/mol
- C=C(C)[Si](N)(O)C#N.N: energy change -26.7 kcal/mol
- CC1(C)O[Si]1(N)/C=N/N: energy change 27.1 kcal/mol
- CC1(C)N[Si]1(O)/C=N/N: energy change 30.1 kcal/mol

Reactions of C[C@@H]([C@H](C)Cl)[C@H](O)C=O
- C/C=C(\C)C(O)C=O.Cl: energy change 19.3 kcal/mol
- C=C[C@H](C)[C@H](O)C=O.Cl: energy change 20.7 kcal/mol
- C=CC(C)Cl.O/C=C\O: energy change 35.0 kcal/mol
- C[C@H]([C@@H]1O[C@@H]1O)[C@H](C)Cl: energy change 17.4 kcal/mol
- CC(C)[C@@H](Cl)[C@H](O)C=O: energy change 1.0 kcal/mol
- C[C@H](Cl)[C@H](C)/C(O)=C\O: energy change 9.3 kcal/mol
- C[C@H](Cl)[C@H](C)C=C=O.O: energy change 12.9 kcal/mol